Reactions found by calculation (gas phase, electronic energies; reactants and products apart; closed-shell steps only)

C[Si]1([OH:3])CC1=S.O=[C:1]1N[CH:2]1CF → C[Si]1([O:3][C:1](=O)N[CH2:2]CF)CC1=S (two become one): broken C1-C2, O3-H4; formed C1-O3, C2-H4; energy change -55.2 ± 0.8 kcal/mol, activation energy 25.4 ± 0.8 kcal/mol

C[Si]1(O)C(=[S:4])[CH2:3]1.FCC1N[C:2]1=[O:1] → C[Si@@]1(O)C([S:4][O:1][C@@H:2]2N[C@@H]2CF)=[CH:3]1 (addition): broken C3-H5; formed O1-S4, C2-H5; energy change -10.6 ± 0.8 kcal/mol, activation energy 46.9 ± 0.8 kcal/mol

O=[C:2]=C1CCNSC1=[CH2:1] → O=[C:2]1C2=C(SNCC2)[CH2:1]1 (ring closure (ring of 4)): formed C1-C2; energy change -5.6 ± 0.6 kcal/mol, activation energy 23.8 ± 0.6 kcal/mol

O=C=C1C[CH2:4][NH:3][S:2]C1=[CH2:1] → O=C=C(C[CH:4]=[NH:3])C([CH3:1])=[S:2] (rearrangement): broken S2-N3, C4-H5; formed C1-H5; energy change -6.1 ± 0.6 kcal/mol, activation energy 60.7 ± 0.6 kcal/mol

C=C1S[NH:1][CH2:2][CH2:3]C1=C=O → C=C(S[NH2:1])C(=C=O)[CH:3]=[CH2:2] (rearrangement): broken N1-C2, C3-H4; formed N1-H4; energy change 11.5 ± 0.6 kcal/mol, activation energy 75.5 ± 0.7 kcal/mol

C(=[C:3]1CCNS[C:2]1=[CH2:1])=[O:4] → C(#[C:3]CCNS[C:2]#[CH:1])[OH:4] (rearrangement): broken C1-H5, C2-C3; formed O4-H5; energy change 65.7 ± 0.6 kcal/mol, activation energy 85.2 ± 0.6 kcal/mol

O=C=C1CC[NH:3]S[C:2]1=[CH2:1] → O=C=C1CC[N:3]2S[C:2]12[CH3:1] (rearrangement): broken N3-H4; formed C1-H4, C2-N3; energy change 2.7 ± 0.6 kcal/mol, activation energy 85.5 ± 0.7 kcal/mol

C[C@H]1P[NH:1]C(=[O:2])[C@]1(O)CN → C[C@H]1P[N:1]=C([OH:2])[C@]1(O)CN ([1,3] hydrogen shift): broken N1-H3; formed O2-H3; energy change 15.4 ± 0.7 kcal/mol, activation energy 53.7 ± 0.7 kcal/mol

C[C@H]1[PH:1]NC(=O)[C@@:2]1(CN)[OH:3] → CC1[P:1]=[NH+]C([O-])=[C:2]1CN.[OH2:3] (loss of water): broken P1-H4, C2-O3; formed O3-H4; energy change 44.3 ± 2.1 kcal/mol, activation energy 67.5 ± 0.7 kcal/mol

C[C@@H]1[C@@](O)(CN)[C:3](=O)[NH:2][PH:1]1 → C[C@H]([C@@](O)(CN)[CH:3]=O)[P:1]=[NH:2] (rearrangement): broken P1-H4, N2-C3; formed C3-H4; energy change 35.1 ± 0.7 kcal/mol, activation energy 76.8 ± 0.7 kcal/mol

C=[N:1][CH:2](/C(F)=N/NC)[OH:3] → C=[NH:1].CN/N=C(\F)[CH:2]=[O:3] (fragmentation): broken N1-C2, O3-H4; formed N1-H4; energy change 14.2 ± 0.6 kcal/mol, activation energy 49.7 ± 0.6 kcal/mol

CN/[N:4]=C(\F)[CH:3](O)[N:2]=[CH2:1] → CN[NH:4]/C(F)=[CH:3]/O.[CH:1]#[N:2] (loss of hydrogen cyanide): broken C1-H5, N2-C3; formed N4-H5; energy change 20.2 ± 0.6 kcal/mol, activation energy 56.1 ± 0.6 kcal/mol

C[NH:4]/N=[C:3](\F)[CH:2](O)N=[CH2:1] → C[NH+:4](/N=[C-:3]\F)[CH2:1]/N=[CH:2]/O ([3,3] sigmatropic shift): broken C2-C3; formed C1-N4; energy change 38.3 ± 0.6 kcal/mol, activation energy 63.8 ± 0.7 kcal/mol

CN/[N:4]=[C:3](\F)[CH:2](O)N=[CH2:1] → CN[N:4]1[CH2:1]N=[C:2](O)[CH:3]1F (rearrangement): broken C2-H5; formed C1-N4, C3-H5; energy change -15.0 ± 0.6 kcal/mol, activation energy 64.5 ± 0.6 kcal/mol

C[NH:4]/N=[C:3](\F)C(O)[N:2]=[CH2:1] → C/[N:4]=N\[C@@:3]1(F)[C@H](O)[N:2]1[CH3:1] (rearrangement): broken N4-H5; formed C1-H5, N2-C3; energy change 27.6 ± 0.6 kcal/mol, activation energy 76.7 ± 0.6 kcal/mol

C=NC(O)/C(F)=[N:1]/[NH:2][CH3:3] → C=NC(O)C(F)=[NH:1].[NH:2]=[CH2:3] (fragmentation): broken N1-N2, C3-H4; formed N1-H4; energy change -1.3 ± 0.6 kcal/mol, activation energy 77.3 ± 0.7 kcal/mol

CCC([C:2](SC)=[CH2:1])[OH:3] → CC[C@@H]1[C@@:2](SC)([CH3:1])[O:3]1 (rearrangement): broken O3-H4; formed C1-H4, C2-O3; energy change 9.1 ± 0.6 kcal/mol, activation energy 65.9 ± 0.6 kcal/mol

C=C(SC)[CH:1]([OH:2])[CH2:3]C → C=C(SC)/[CH:1]=[CH:3]/C.[OH2:2] (loss of water): broken C1-O2, C3-H4; formed O2-H4; energy change 11.3 ± 0.6 kcal/mol, activation energy 72.4 ± 0.6 kcal/mol

C=[C:1](SC)[CH:2](CC)[OH:3] → C=[CH:1]SC.CC[CH:2]=[O:3] (fragmentation): broken C1-C2, O3-H4; formed C1-H4; energy change 15.2 ± 0.6 kcal/mol, activation energy 91.7 ± 0.6 kcal/mol

C=C(SC)[CH:1]([OH:2])[CH2:3][CH3:4] → C=C(SC)[CH:1]([CH2:3][OH:2])[CH3:4] (rearrangement): broken C1-O2, C3-C4; formed C1-C4, O2-C3; energy change 0.6 ± 0.6 kcal/mol, activation energy 107.1 ± 0.6 kcal/mol

C[Si]1(F)[CH:3]=[N:4]1.P[CH2:2]C#[CH:1] → C[Si@]1(F)[C@H:3]([CH:1]=C=[CH:2]P)[NH:4]1 (addition): broken C2-H5; formed C1-C3, H5-N4; energy change -31.0 ± 0.6 kcal/mol, activation energy 20.8 ± 0.6 kcal/mol

C#CC[PH2:1].C[Si:2]1(F)N=[CH:3]1 → C#CC[PH:1]/[CH:3]=N\[SiH:2](C)F (two become one): broken P1-H4, Si2-C3; formed P1-C3, H4-Si2; energy change -43.7 ± 0.6 kcal/mol, activation energy 37.4 ± 0.7 kcal/mol

C#CC[PH2:1].C[Si:2]1(F)N=[CH:3]1 → C#CC[PH:1][Si:2](C)(F)N=[CH2:3] (two become one): broken P1-H4, Si2-C3; formed P1-Si2, H4-C3; energy change -51.4 ± 0.7 kcal/mol, activation energy 39.4 ± 0.7 kcal/mol

N1O[PH:3][CH2:2]1.NC#C[SH:1] → NC#C[S:1][PH:3]ON[CH3:2] (two become one): broken S1-H4, C2-P3; formed S1-P3, H4-C2; energy change -40.4 ± 0.6 kcal/mol, activation energy 40.6 ± 0.6 kcal/mol

CN1C[CH:2](C=[O:3])[CH2:1]1 → CN1C[CH:2]=C[O:3][CH2:1]1 ([1,3] shift of a group): broken C1-C2; formed C1-O3; energy change -10.0 ± 0.5 kcal/mol, activation energy 41.6 ± 0.6 kcal/mol

C[N:1]1[CH2:2][CH:3](C=O)[CH2:4]1 → C[N:1]=[CH2:4].O=C[CH:3]=[CH2:2] (retro-[2+2] cycloaddition): broken N1-C2, C3-C4; energy change 11.7 ± 0.5 kcal/mol, activation energy 50.4 ± 2.1 kcal/mol

CN1C[CH:2]([CH:3]=O)[CH2:1]1 → CN1C[CH:2]=[CH:1]1.O=[CH2:3] (loss of formaldehyde): broken C1-H4, C2-C3; formed C3-H4; energy change 35.8 ± 0.5 kcal/mol, activation energy 68.5 ± 0.5 kcal/mol

CN1C[CH:1](C=[O:2])C1 → CN1C[C:1](=C[OH:2])C1 ([1,3] hydrogen shift): broken C1-H3; formed O2-H3; energy change 11.2 ± 0.5 kcal/mol, activation energy 72.8 ± 0.5 kcal/mol